Computed reactions, easiest found (electronic energies, gas phase; products apart; ±0.6 kcal/mol)

product, barrier, reaction energy (kcal/mol)

CN(C)C(O)CC=N
C=CN.CN(C)C=O	34	2
CNC.N=CCC=O	39	19  (loss of dimethylamine)
CN(C)C(O)/C=C\N	72	3  ([1,3] hydrogen shift)
CN1C[C@H](N)C[C@H]1O	94	-11

CC(C)OC1COC1=S
C=COC(C)C.O=C=S	43	-22  (retro-[2+2] cycloaddition)
C=O.CC(C)OC=C=S	55	33  (retro-[2+2] cycloaddition)
CC(C)=O.SC1=CCO1	59	21  (loss of acetone)
CC(C)OC1=C(S)OC1	65	19
C[C@H]1C[C@@]2(S)OC[C@H]2O1	71	-4
CC(C)OC(=C=S)CO	82	10